Lowest calculated barriers found (gas phase, electronic energies; relative to separate molecules; products apart, ions in contact; closed-shell steps only)

From Br.CC(=O)C1=CC1

| product | barrier (kcal/mol) | reaction energy (kcal/mol) |
|---|---|---|
| CC(O)(Br)C1=CC1 | 15 ± 1 | -9 ± 1 |
| CC(=O)C1(Br)CC1 | 28 ± 2 | -46 ± 1 |

From C[C@@H](N)[C@@H](C)P.O=C=C(O)N=O

| product | barrier (kcal/mol) | reaction energy (kcal/mol) |
|---|---|---|
| C[C@@H](N)[C@@H](C)P/[N+]([O-])=C(/O)C=O | 12 ± 1 | -42 ± 1 |
| C[C@@H](N)[C@H](P)C[C@](O)(C=O)N=O | 40 ± 1 | -23 ± 1 |

From C#CC(=O)N(CC)OCCl

| product | barrier (kcal/mol) | reaction energy (kcal/mol) |
|---|---|---|
| C/C=N/OCCl.C=C=C=O | 51 ± 1 | 23 ± 1 |
| C#C/C(O)=N\OCCl.C=C | 55 ± 1 | 29 ± 1 |
| C/C=N\OCCl.C=C=C=O | 61 ± 1 | 23 ± 1 |
| C#CC(=O)/N=C\C.OCCl | 64 ± 1 | -14 ± 1 |
| C#CC(=O)N(CC)C(O)Cl | 83 ± 1 | -45 ± 1 |

From C=NC(C=N)NC

| product | barrier (kcal/mol) | reaction energy (kcal/mol) |
|---|---|---|
| C/N=C/C=N.C=N | 42 ± 1 | 15 ± 1 |
| CNC1=NCNC1 | 50 ± 1 | -24 ± 1 |
| C=N.C=N/C=C/N | 50 ± 1 | 17 ± 1 |
| C#N.C=N[C]NC.[H][H] | 83 ± 1 | 61 ± 1 |
| C=N/C=N\C.[C-]#[NH+].[H][H] | 97 ± 1 | 53 ± 1 |

From C=C1N[SiH]1C.CC(Cl)N(C)C

| product | barrier (kcal/mol) | reaction energy (kcal/mol) |
|---|---|---|
| C=C(C)N[Si@@H](C)N(C)[C@H](C)Cl | 50 ± 1 | -73 ± 1 |
| CN(C)[C@@](C)(Cl)C[C@H]1N[Si@@H]1C | 84 ± 1 | -23 ± 1 |

From CN1CCC1C(C)(C)Br

| product | barrier (kcal/mol) | reaction energy (kcal/mol) |
|---|---|---|
| CN1CCC(Br)C1(C)C | 38 ± 1 | -16 ± 1 |
| Br.C=C(C)C1CCN1C | 45 ± 1 | 23 ± 1 |
| Br.CC(C)=C1CCN1C | 49 ± 1 | 21 ± 1 |
| C=NCCCC(C)(C)Br | 59 ± 2 | -8 ± 1 |
| C/N=C/C(C)(C)Br.C=C | 65 ± 2 | 15 ± 1 |
| C[NH+]1C[CH-]C1C(C)(C)Br | 76 ± 1 | 63 ± 1 |

From CC(C)C1=CC1.[SiH4]

| product | barrier (kcal/mol) | reaction energy (kcal/mol) |
|---|---|---|
| CC(C)[C@@H]1C[C@H]1[SiH3] | 40 ± 1 | -56 ± 1 |
| CC(C)C1([SiH3])CC1 | 43 ± 1 | -54 ± 1 |

From C/C=C\OC(Br)=C(CC)CC

| product | barrier (kcal/mol) | reaction energy (kcal/mol) |
|---|---|---|
| C/C=C(/CC)[C@@]1(Br)O[C@H]1CC | 52 ± 1 | 0 ± 1 |
| C=CC=O.CCC(=CBr)CC | 64 ± 1 | 7 ± 1 |
| CC=C=[O+]C=C(CC)CC.[Br-] | 84 ± 2 | 69 ± 2 |
| CCC1=C(Br)O[C@@H](CC)[C@H]1C | 91 ± 1 | -19 ± 1 |

From CCC1(C)C=NOC1

| product | barrier (kcal/mol) | reaction energy (kcal/mol) |
|---|---|---|
| C=C.CC1=CNOC1 | 67 ± 1 | 42 ± 1 |
| C=O.CCC1(C)C=N1 | 68 ± 2 | 28 ± 1 |
| CCC1(C)[C]NOC1 | 72 ± 1 | 34 ± 1 |
| CCC(=CN=O)CC | 86 ± 1 | 21 ± 1 |
| CCC/C(C)=C\N=O | 88 ± 1 | 20 ± 1 |

From CCOC1=N[SiH](O)CC1

| product | barrier (kcal/mol) | reaction energy (kcal/mol) |
|---|---|---|
| C=C.O=C1CC[SiH](O)N1 | 48 ± 1 | 4 ± 1 |
| CCOC1=[NH+][SiH]([O-])CC1 | 50 ± 1 | 24 ± 1 |
| CCO/C(CC)=N/[SiH]=O | 62 ± 1 | 30 ± 1 |
| C=C.OC1=N[SiH](O)CC1 | 70 ± 1 | 18 ± 1 |
| CCOC1=CC[SiH](O)N1 | 89 ± 1 | 9 ± 1 |

From N/C=C1/[C@H]2C[C@@H]12.O[SiH]1COC1

| product | barrier (kcal/mol) | reaction energy (kcal/mol) |
|---|---|---|
| N[C@H]([C@H]1[C@@H]2C[C@@H]21)[Si]1(O)COC1 | 33 ± 1 | -36 ± 1 |
| N[C]C1=CC[C@H]1C[Si@@H](O)CO | 68 ± 2 | -37 ± 1 |

From FC(F)(F)c1ccc(C2COCO2)cc1

| product | barrier (kcal/mol) | reaction energy (kcal/mol) |
|---|---|---|
| C=[O+][CH2-].O=Cc1ccc(C(F)(F)F)cc1 | 84 ± 2 | 76 ± 1 |
| CC(OC=O)c1ccc(C(F)(F)F)cc1 | 87 ± 2 | -20 ± 1 |